Calculated reactions, lowest barriers found (gas phase, electronic energies; reactants and products apart; closed-shell steps only; machine-learned potential)

{"reactant": "C=CC(Cl)SC.OC/C=C/[SiH3]", "reactions_kj_mol": [{"product": "CS/C(Cl)=C\\CC(CO)C[SiH3]", "barrier": 133, "reaction_energy": -108, "error": 3, "type": "addition"}, {"product": "CS/C(Cl)=C\\CC([SiH3])CCO", "barrier": 133, "reaction_energy": -99, "error": 3, "type": "addition"}, {"product": "C=CCSC.OC/C=C/[SiH2]Cl", "barrier": 153, "reaction_energy": -165, "error": 3}, {"product": "CS[C@H](Cl)[C@@H](C)[SiH2]/C=C/CO", "barrier": 233, "reaction_energy": -136, "error": 3, "type": "addition"}, {"product": "CS[C@H](Cl)[C@@H]1C[SiH2]C[C@@H]1CO", "barrier": 268, "reaction_energy": -199, "error": 3}]}

---

{"reactant": "N=CC1CCC1=O", "reactions_kj_mol": [{"product": "N/C=C\\CC=C=O", "barrier": 170, "reaction_energy": 15, "error": 2}, {"product": "C=C=O.C=CC=N", "barrier": 225, "reaction_energy": 95, "error": 2, "type": "retro-[2+2] cycloaddition"}, {"product": "N/C=C1/CCC1=O", "barrier": 237, "reaction_energy": -23, "error": 2, "type": "[1,3] hydrogen shift"}, {"product": "N=CC1=C(O)CC1", "barrier": 318, "reaction_energy": 20, "error": 2}, {"product": "N=CC1CC=C1O", "barrier": 341, "reaction_energy": 55, "error": 2}]}

---

{"reactant": "N#CCC([SiH3])CO", "reactions_kj_mol": [{"product": "N=C1CC([SiH3])CO1", "barrier": 268, "reaction_energy": -17, "error": 2}, {"product": "C=C([SiH3])CC#N.O", "barrier": 284, "reaction_energy": 47, "error": 2, "type": "loss of water"}, {"product": "C=C=N.O/C=C/[SiH3]", "barrier": 294, "reaction_energy": 175, "error": 2}, {"product": "OCC1C/C1=N/[SiH3]", "barrier": 304, "reaction_energy": 114, "error": 2}, {"product": "OCC1CC=N[SiH2]1", "barrier": 335, "reaction_energy": -50, "error": 2}, {"product": "C=C=N.OCC=[SiH2]", "barrier": 349, "reaction_energy": 284, "error": 2}, {"product": "C=O.N#CCC[SiH3]", "barrier": 387, "reaction_energy": 79, "error": 2, "type": "loss of formaldehyde"}]}

---

{"reactant": "C=C(C)CC(N)CO", "reactions_kj_mol": [{"product": "C=C(C)C.N=CCO", "barrier": 223, "reaction_energy": 76, "error": 2}, {"product": "CC1(C)CC(N)CO1", "barrier": 226, "reaction_energy": -45, "error": 2}, {"product": "C=C(C)C.N/C=C\\O", "barrier": 262, "reaction_energy": 78, "error": 2}, {"product": "C=C(C)/C=C/CO.N", "barrier": 264, "reaction_energy": 57, "error": 2, "type": "loss of ammonia"}, {"product": "C=C(C)CC(=C)N.O", "barrier": 331, "reaction_energy": 26, "error": 2, "type": "loss of water"}, {"product": "C[C@]1(O)CC[C@@H](N)C1", "barrier": 398, "reaction_energy": -67, "error": 9}, {"product": "CC1(C)C[C@H](N)[C@H]1O", "barrier": 409, "reaction_energy": 5, "error": 2}, {"product": "C=C(C)CCN.C=O", "barrier": 433, "reaction_energy": 95, "error": 2, "type": "loss of formaldehyde"}]}

---

{"reactant": "C/C=C(\\CSC)C(C)CC", "reactions_kj_mol": [{"product": "C=C(CC)C(C)CC.C=S", "barrier": 183, "reaction_energy": 112, "error": 3}, {"product": "C/C=C(/CC)CSC.C=C", "barrier": 249, "reaction_energy": 106, "error": 3, "type": "loss of ethylene"}]}

---

{"reactant": "CO/C(C)=C\\C(C)=S", "reactions_kj_mol": [{"product": "CS/C(C)=C\\C(C)=O", "barrier": 205, "reaction_energy": -62, "error": 2, "type": "[1,5] shift of a group"}, {"product": "C=[O+][C-](C)[C@H]1S[C@@H]1C", "barrier": 252, "reaction_energy": 196, "error": 9}, {"product": "COC(C)=C=C(C)S", "barrier": 255, "reaction_energy": 69, "error": 3, "type": "[1,3] hydrogen shift"}, {"product": "CC(=O)C(C)C(C)=S", "barrier": 273, "reaction_energy": -83, "error": 2, "type": "[1,3] shift of a group"}, {"product": "CC1=CC(C)OCS1", "barrier": 318, "reaction_energy": -55, "error": 9}, {"product": "C=C=CC(C)=S.CO", "barrier": 330, "reaction_energy": 134, "error": 3, "type": "loss of methanol"}]}